Computed reactions, easiest found (electronic energies, gas phase; products apart; machine-learned potential)

reaction, barrier, reaction energy (kJ/mol)
FC(F)(F)C1COO1 >> C=O.O=CC(F)(F)F  107 ± 9  -202 ± 2
FC(F)(F)C1COO1 >> FC1COOC1(F)F  328 ± 2  -54 ± 2
COC1COO1 >> C=O.COC=O  109 ± 9  -289 ± 1
N#Cc1ccc(C2COO2)cc1 >> C=O.N#Cc1ccc(C=O)cc1  107 ± 9  -235 ± 4
CC(C)(C)C1COO1 >> C=O.CC(C)(C)C=O  111 ± 9  -225 ± 1
O=C(O)CC1COO1 >> C=O.O=CCC(=O)O  104 ± 9  -216 ± 1
O=C(O)CC1COO1 >> OC(O)=CC1COO1  304 ± 1  100 ± 1
COCC1COO1 >> C=O.COCC=O  103 ± 9  -219 ± 1